Computed reactions and their energies (gas phase, no zero-point energy; products apart; closed-shell steps only; from a machine-learned potential)

Reactions of CCC(N)C(=N)ON
* CCC(N)=C=N.NO, energy change 40.5 ± 0.6 kcal/mol
* CCC1NC1=N.NO, energy change 47.1 ± 0.6 kcal/mol
* CCCN.N#CON, energy change 34.0 ± 0.6 kcal/mol

* * *

Reactions of NC(F)COCCF
* F.N=CCOCCF, energy change 17.1 ± 0.6 kcal/mol
* F.N/C=C\OCCF, energy change 16.6 ± 0.6 kcal/mol
* F.N/C=C/OCCF, energy change 19.4 ± 0.6 kcal/mol
* C=COCC(N)F.F, energy change 10.3 ± 0.6 kcal/mol
* C=CF.NC(F)CO, energy change 13.5 ± 0.6 kcal/mol
* COCCF.N=CF, energy change 22.2 ± 0.6 kcal/mol

* * *

Reactions of CC[N+]1(C)[BH2-]C(N)(O)C1
* CC[N+](C)(C)[BH2-]C(=N)O, energy change -15.4 ± 0.6 kcal/mol
* CC[N+]1(C)[BH2-]C(=N)C1.O, energy change 12.1 ± 0.6 kcal/mol
* [BH3-][N+](C)(CC)CC(=N)O, energy change -2.2 ± 0.6 kcal/mol
* CC.CN1BC(N)(O)C1, energy change -0.8 ± 0.6 kcal/mol

* * *

Reactions of OCC/C=C/COO
* C=CCCOO.C=O, energy change 19.8 ± 0.3 kcal/mol
* O.O=C/C=C/CCO, energy change -60.0 ± 0.3 kcal/mol
* OCCCC1COO1, energy change 6.3 ± 0.3 kcal/mol
* C=C/C=C/COO.O, energy change 8.6 ± 0.3 kcal/mol
* C/C=C/COO.C=O, energy change 18.7 ± 0.3 kcal/mol

* * *

Reactions of OC(OCCCl)C1=CC=C=N1
* O=CC1=CC=C=N1.OCCCl, energy change 8.8 ± 2.1 kcal/mol
* ClCCO[C@@H]1O[C@]12C=CC=N2, energy change -49.3 ± 2.1 kcal/mol

* * *

Reactions of C/C=N/CC/C=C/S
* C/C=[NH+]/CC/C=C/[S-], energy change 31.4 ± 0.6 kcal/mol
* C=C[C@@H](S)[C@H](C)N=C, energy change 4.7 ± 0.6 kcal/mol
* C[C@@H]1NCC[C@@H]1[C]S, energy change 35.1 ± 0.6 kcal/mol
* C=C/C=C/S.CC=N, energy change 16.9 ± 0.6 kcal/mol
* C=C=CS.C=NCC, energy change 41.5 ± 0.6 kcal/mol
* C=CN1CCCC1S, energy change -9.3 ± 0.6 kcal/mol
* C[C@@H]1N=CCC[C@H]1S, energy change -20.1 ± 0.6 kcal/mol
* CC1=NCCCC1S, energy change -21.9 ± 0.6 kcal/mol
* C[C@@H]1N=CC[C@H]1CS, energy change -19.2 ± 0.6 kcal/mol

* * *

Reactions of C/C(O)=C(/C)CC(C)O
* C=C(C)C(C)O.CC=O, energy change 19.3 ± 0.4 kcal/mol
* CC(=O)[C@@H](C)C[C@H](C)O, energy change -9.5 ± 0.4 kcal/mol
* C=C(C)C(C)O.C=CO, energy change 28.6 ± 0.4 kcal/mol
* C[C@@H]1C[C@H](C)O[C@@]1(C)O, energy change -15.2 ± 0.4 kcal/mol
* C/C=C\C(C)=C(/C)O.O, energy change 14.3 ± 0.4 kcal/mol
* CC(C)=C(C)O.CC=O, energy change 15.6 ± 0.4 kcal/mol
* C.CC(=C=O)CC(C)O, energy change 16.6 ± 0.4 kcal/mol

* * *

Reactions of N#Cc1ccc(/C=C/COO)cc1
* N#Cc1ccc(C(O)CC=O)cc1, energy change -67.8 ± 0.9 kcal/mol